Computed reactant, transition state and product (electronic energies, gas phase; ±3 kJ/mol)

C=N[C@](C)(C(=C)N)[C@@H](C)ON → C=C1NCN[C@@]1(C)[C@@H](C)ON

Start (Å)
C 0.68 -1.49 -2.09
N 0.05 -1.40 -1.00
C -0.28 -0.06 -0.49
C -1.67 0.27 -1.03
C 0.74 1.02 -0.87
C 0.40 2.18 -1.44
N 2.07 0.68 -0.64
C -0.38 -0.16 1.05
C -1.46 -1.11 1.54
O 0.89 -0.61 1.53
N 0.97 -0.37 2.94
H 0.87 -2.48 -2.50
H 1.05 -0.63 -2.65
H -1.60 0.46 -2.10
H -2.32 -0.59 -0.88
H -2.10 1.14 -0.53
H -0.62 2.42 -1.70
H 1.15 2.92 -1.66
H 2.70 1.46 -0.68
H 2.21 0.10 0.17
H -0.55 0.84 1.44
H -2.46 -0.70 1.35
H -1.36 -1.23 2.62
H -1.37 -2.07 1.05
H 1.24 -1.27 3.33
H 1.78 0.23 3.05

Saddle point (Å), 235 kJ/mol above the start
C 1.06 -1.01 -2.02
N 0.29 -1.39 -0.90
C -0.32 -0.12 -0.47
C -1.60 0.23 -1.23
C 0.78 0.90 -0.78
C 0.82 2.23 -0.71
N 1.86 0.06 -1.22
C -0.60 -0.15 1.03
C -1.48 -1.30 1.46
O 0.68 -0.24 1.67
N 0.55 0.13 3.04
H 1.75 -1.78 -2.35
H 0.58 -0.51 -2.87
H -1.41 0.27 -2.31
H -2.35 -0.54 -1.05
H -1.99 1.20 -0.93
H -0.04 2.77 -0.36
H 1.70 2.80 -0.99
H 2.71 0.52 -1.54
H 1.66 -0.80 -0.41
H -1.04 0.81 1.32
H -2.49 -1.19 1.07
H -1.54 -1.32 2.55
H -1.06 -2.23 1.10
H 0.90 -0.67 3.55
H 1.24 0.87 3.16

Product (Å), -54 kJ/mol from the start
C 1.30 -1.00 -1.94
N 0.38 -1.36 -0.87
C -0.22 -0.07 -0.47
C -1.48 0.18 -1.29
C 0.83 0.97 -0.82
C 0.79 2.27 -0.53
N 1.83 0.30 -1.53
C -0.54 -0.08 1.03
C -1.62 -1.06 1.43
O 0.69 -0.39 1.68
N 0.60 -0.00 3.05
H 2.10 -1.74 -2.02
H 0.77 -0.95 -2.89
H -1.22 0.26 -2.35
H -2.18 -0.64 -1.18
H -1.95 1.12 -1.00
H -0.03 2.68 0.05
H 1.57 2.96 -0.85
H 2.32 0.85 -2.23
H 0.95 -1.67 -0.09
H -0.83 0.94 1.31
H -2.60 -0.75 1.06
H -1.68 -1.10 2.52
H -1.40 -2.05 1.04
H 0.96 -0.81 3.55
H 1.31 0.72 3.14

Changing bonds at start, saddle and product (Å; atoms numbered as listed): N7-H20 1.01, 1.20, 2.60; C1-N7 2.95, 1.55, 1.46; N2-H20 2.89, 1.57, 1.01